Calculated reaction path (gas phase, electronic energies; from a machine-learned potential, ±0.7 kcal/mol)

N=C(N)CC(O)CN → N.N#CCC(O)CN (loss of ammonia)

Reactant (Å):
N 1.8 -1.5 -0.3
C 1.0 -1.3 0.7
N 1.1 -2.0 1.9
C -0.1 -0.4 0.5
C -0.4 0.0 -0.9
O 0.7 0.7 -1.5
C -1.5 1.0 -1.0
N -1.2 2.3 -0.2
H 2.5 -2.2 -0.0
H 1.9 -2.4 2.2
H 0.6 -1.5 2.7
H -1.0 -0.8 1.0
H 0.1 0.5 1.1
H -0.7 -0.8 -1.5
H 1.4 0.0 -1.4
H -1.7 1.2 -2.1
H -2.4 0.6 -0.6
H -1.9 2.9 -0.4
H -0.4 2.6 -0.6

Transition state (Å), 64 kcal/mol above it:
N 1.7 -1.8 -0.4
C 0.9 -1.4 0.4
N 1.3 -2.1 1.7
C -0.2 -0.4 0.5
C -0.5 0.1 -0.9
O 0.6 0.5 -1.6
C -1.5 1.3 -0.9
N -0.9 2.4 -0.2
H 2.0 -2.5 0.8
H 1.7 -1.6 2.5
H 0.6 -2.8 2.1
H -1.1 -0.8 1.0
H 0.1 0.5 1.1
H -1.0 -0.7 -1.5
H 1.3 -0.2 -1.6
H -1.7 1.5 -2.0
H -2.4 1.0 -0.4
H -1.5 3.2 -0.3
H -0.0 2.7 -0.7

Product (Å), at 8 kcal/mol:
N 2.4 -1.6 -0.5
C 1.6 -0.9 -0.1
N 0.1 -3.0 1.8
C 0.6 0.0 0.3
C -0.3 0.4 -0.9
O 0.4 0.9 -2.0
C -1.3 1.4 -0.6
N -0.7 2.6 -0.2
H 0.6 -3.3 0.9
H 0.8 -3.0 2.5
H -0.5 -3.7 2.0
H 0.0 -0.4 1.1
H 1.0 1.0 0.7
H -0.8 -0.6 -1.2
H 1.1 0.2 -2.2
H -2.0 1.5 -1.4
H -1.9 1.1 0.3
H -1.3 3.4 0.1
H -0.1 3.0 -0.9

Changing bonds at start, saddle and product (Å; atoms numbered as listed): N1–H9 1.02, 1.49, 2.86; C2–N3 1.38, 1.56, 3.18; N3–H9 2.46, 1.22, 1.01


O=NC(=O)C(F)=S → O=C=C(F)SN=O ([1,3] shift of a group)

Reactant (Å):
O 1.3 -0.0 -1.9
N 0.2 -0.4 -1.4
C -0.1 0.5 -0.3
O -0.4 1.7 -0.4
C -0.3 -0.2 1.0
F -0.8 0.5 2.0
S 0.2 -1.7 1.3

Transition state (Å), 13 kcal/mol above it:
O 0.7 -0.4 -2.2
N -0.1 -0.6 -1.4
C 0.1 0.9 0.2
O 0.7 1.8 -0.3
C -0.3 -0.0 1.1
F -1.5 0.2 1.7
S 0.5 -1.5 1.1

Product (Å), at 5 kcal/mol:
O 0.5 -2.2 -1.9
N 0.0 -1.3 -1.3
C 0.2 1.6 0.5
O 0.6 2.6 0.2
C -0.3 0.4 0.8
F -1.5 0.3 1.4
S 0.7 -1.0 0.5

Bond lengths, start to saddle to product (Å; atoms in order): N2–C3 1.50, 2.18, 3.37; N2–S7 3.01, 2.63, 1.93


C=CCC(O)/C=C/CC#N → C=CC.N#CC/C=C/C=O (loss of propene)

Reactant (Å):
C 1.6 0.6 -0.3
C 0.5 1.1 0.2
C -0.9 1.1 -0.5
O -0.8 0.5 -1.8
C 2.9 0.6 0.4
C 3.3 -0.8 0.7
N 3.6 -1.9 0.9
C -1.9 0.4 0.3
C -1.6 -1.0 0.5
C -2.3 -2.0 -0.1
H 1.5 0.1 -1.3
H 0.5 1.6 1.2
H -1.2 2.2 -0.7
H -0.9 -0.4 -1.7
H 2.8 1.1 1.3
H 3.7 1.0 -0.2
H -2.0 0.9 1.3
H -2.9 0.6 -0.2
H -0.8 -1.3 1.2
H -3.1 -1.8 -0.8
H -2.0 -3.0 0.0

Transition state (Å), 43 kcal/mol above it:
C 1.6 0.5 -0.3
C 0.5 1.2 0.1
C -0.8 1.1 -0.7
O -0.9 0.4 -1.8
C 2.9 0.6 0.5
C 3.2 -0.6 1.1
N 3.5 -1.6 1.7
C -2.0 0.2 0.7
C -1.7 -1.1 0.4
C -2.0 -1.7 -0.8
H 1.5 -0.2 -1.1
H 0.5 1.8 0.9
H -1.4 2.0 -0.6
H -1.3 -0.8 -1.5
H 2.8 1.4 1.2
H 3.7 0.9 -0.2
H -1.7 0.7 1.6
H -3.0 0.6 0.3
H -0.9 -1.5 1.0
H -3.0 -1.4 -1.2
H -1.7 -2.7 -1.0

Product (Å), at 11 kcal/mol:
C 1.4 0.7 -0.8
C 0.5 1.5 -0.4
C -0.8 1.6 -1.2
O -1.0 1.1 -2.2
C 2.7 0.4 0.0
C 2.7 -1.0 0.5
N 2.7 -2.0 0.9
C -2.3 -0.1 1.4
C -1.3 -0.9 1.0
C -1.4 -1.7 -0.2
H 1.3 0.1 -1.7
H 0.5 2.0 0.5
H -1.5 2.3 -0.8
H -0.5 -1.5 -0.9
H 2.7 1.1 0.9
H 3.6 0.6 -0.6
H -2.2 0.5 2.4
H -3.2 0.1 0.8
H -0.5 -1.1 1.6
H -2.3 -1.5 -0.8
H -1.4 -2.8 -0.0

Changing bonds at start, saddle and product (Å; atoms numbered as listed): C3–C8 1.54, 2.02, 3.46; O4–H14 0.96, 1.32, 2.92; C10–H14 2.63, 1.29, 1.09